S=C=NCC1CO1 with 6 partners: lowest computed barriers found (gas phase, no zero-point energy; relative to separate molecules; machine-learned potential, ±0.8 kcal/mol)

methylamine: C[NH2+]/C([S-])=N/CC1CO1, barrier 10 kcal/mol, ΔE 1 kcal/mol
hydrogen chloride: S/C(Cl)=N/CC1CO1, barrier 27 kcal/mol, ΔE 2 kcal/mol
N,N-dimethylvinylamine: C[C@H](C(=S)/N=C/[C@H]1CO1)N(C)C, barrier 36 kcal/mol, ΔE -7 kcal/mol
imidazole: S=C(NC[C@H]1CO1)[C@H]1C=NC=N1, barrier 44 kcal/mol, ΔE -4 kcal/mol
pyridine: C1=C[C@H]2N=C[C@@H]1/C(=N\C[C@H]1CO1)S2, barrier 44 kcal/mol, ΔE 17 kcal/mol
pyrrole: S=C(/N=C/[C@H]1CO1)[C@@H]1CC=CN1, barrier 45 kcal/mol, ΔE 12 kcal/mol